Calculated reactions, lowest barriers found (gas phase, electronic energies; reactants and products apart; ±0.5 kcal/mol)

reaction, barrier, reaction energy (kcal/mol)
O=C1COC1(O)Br>>Br.O=C1COC1=O  21  -2
O=C1COC1(O)Br>>O=C(Br)C1(O)CO1  38  -1
O=C1COC1(O)Br>>O=C(Br)C(=O)CO  40  -17
O=C1COC1(O)Br>>O=C(O)C(=O)CBr  41  -33
C/C=C/ONC.N=NC1CNC1>>C=CC(ONC)N(N)C1CNC1  33  -17
O=C(O)CCC(=O)Cl.c1c[nH]cn1>>O=C(Cl)CCC(=O)OC1CN=CN1  31  4
O=C(O)CCC(=O)Cl.c1c[nH]cn1>>O.O=C(Cl)CCC(=O)n1ccnc1  55  5